Isomers by computed energy, kJ/mol (gas phase, electronic energies; best shapes found; from a machine-learned potential)

Fc1c[nH]s/c1=N/[SiH3]  0
N=CC1(F)S/C1=N/[SiH3]  59 ± 2
FC1=C(N=[SiH2])SNC1  120 ± 2
Fc1c[n-][sH+]/c1=N/[SiH3]  149 ± 2
FC1=C([N-][SiH3])[S+]=NC1  176 ± 9

O=C1SC=C2CCCP=C12  0
O=C=C1PCCC=C1C=S  101 ± 3
O=CC1=PCCC=C1C=S  128 ± 3
O=CC1=C(C=S)C=CCP1  137 ± 3
O=CC1=C(C=S)C2CCP12  192 ± 3
O=C1S[C@H]2C3=C1PCC[C@H]32  211 ± 3

CCOC1CC=CN1CC  0
C=CN(CC)C(=C)OCC  46 ± 3
C=C([O-])/[N+](=C/CCC)CC  66 ± 3
C=C1OC(C)C[CH-][NH+]1CC  252 ± 3

CC1C=CO/C1=N\O  0
CC(=C/C=O)/C=N/O  4 ± 2
CC(/C=N\O)=C/C=O  23 ± 2
CC(=C=NO)CC=O  91 ± 2
CC(C#[N+][O-])/C=C\O  94 ± 2

C#C/C(=C\Cl)C(C)=S  0
C#C/C(CCl)=C1/CS1  41 ± 2
C[C@]12SC=C=C1[C@H]2Cl  188 ± 2

C=C(F)/C=C(\C)F  0
C=C(F)/C=C\CF  25 ± 2
C=C(F)[C@H]1C[C@@H]1F  61 ± 2